[R]C(N)(O)CCCl (loss of ammonia): calculated barriers for 6 substituents R (electronic energies, gas phase; products apart; lowest routes found; from a machine-learned potential, ±3 kJ/mol)

R = 2-furyl: NC(O)(CCCl)c1ccco1 → N.O=C(CCCl)c1ccco1

| R | barrier (kJ/mol) | reaction energy (kJ/mol) |
|---|---|---|
| 2-hydroxyethyl | 160 | 32 |
| H | 171 | 48 |
| 2-furyl | 182 | 26 |
| dimethylphosphino | 160 | 26 |
| trifluoromethoxy | 150 | 10 |
| vinyl | 160 | 25 |